[1,3] hydrogen shift, calculated (gas phase, no zero-point energy; closed-shell steps only; from a machine-learned potential)

barrier in kcal/mol
- COC(C=N)NC(C)=N → COC(C=N)/N=C(\C)N: 50.6 ± 0.6
- C/C(CC=O)=C(\C)CC(C)F → CC(/C=C/O)=C(\C)CC(C)F: 66.0 ± 0.8
- CCC(F)=C=NC(C)=O → C=C(O)N=C=C(F)CC: 71.5 ± 0.6
- C[C@H]1C(C=O)[C@@H]1C → C[C@H]1C(=CO)[C@@H]1C: 73.4 ± 0.3
- COC(=O)CC(C)(O)S → CO/C(O)=C\C(C)(O)S: 74.3 ± 0.6
- [BH3-][NH2+]CC(=O)O → [BH3-][NH2+]C=C(O)O: 74.6 ± 0.4